Ring closure (ring of 4), calculated (electronic energies, gas phase; closed-shell steps only)

barrier, reaction energy in kcal/mol
C=C(CO)/C(C)=C(/C)CO → CC1=C(CO)CC1(C)CO: 38.4 ± 0.4, 1.5 ± 0.4
C#COC(=C)/C=C/C → C#COC1=CC(C)C1: 45.8 ± 0.4, 10.8 ± 0.3
C=C/C=C(\C)C(F)C(C)=O → CC(=O)[C@H](F)[C@@]1(C)C=CC1: 50.1 ± 0.7, 10.5 ± 0.7
C/C=C(\C=N)CC → CCC1=CNC1C: 52.4 ± 0.5, 18.4 ± 0.5
C=CC(=N)CONC → CNOCC1=CCN1: 56.8 ± 0.6, 20.9 ± 0.6
C=C1C(=C=O)C(=O)N1C → CN1C(=O)C2=C1CC2=O: 58.3 ± 0.6, 47.0 ± 0.7